Calculated reaction path (electronic energies, gas phase; from a machine-learned potential, ±3 kJ/mol)

C=C(C)C(Br)CCOC → C=CC(Br)C(=C)C.CO (loss of methanol)

22
reactant, positions in Å
C -1.18 -1.56 -0.19
C -0.47 -0.22 -0.21
C 0.07 0.18 1.15
Br -1.42 0.51 2.40
O -1.72 -1.92 -1.45
C -0.74 -2.28 -2.40
C 0.96 1.39 1.12
C 0.41 2.64 0.51
C 2.20 1.31 1.62
H -0.49 -2.34 0.15
H -2.02 -1.53 0.50
H 0.38 -0.26 -0.89
H -1.16 0.54 -0.58
H 0.60 -0.65 1.61
H -0.15 -1.42 -2.72
H -1.27 -2.69 -3.25
H -0.07 -3.04 -1.99
H 0.18 2.50 -0.54
H 1.13 3.45 0.59
H -0.51 2.94 1.01
H 2.57 0.39 2.06
H 2.86 2.15 1.59

22
transition state, 289 kJ/mol above the reactant
C -0.35 -1.90 -0.19
C 0.30 -0.64 -0.00
C 0.31 0.03 1.34
Br -1.55 0.15 2.07
O -1.61 -1.30 -1.22
C -1.44 -1.65 -2.59
C 0.91 1.40 1.31
C 0.28 2.43 0.42
C 2.00 1.65 2.04
H 0.10 -2.64 -0.84
H -0.96 -2.31 0.60
H 1.24 -0.50 -0.53
H -0.92 -0.42 -0.90
H 0.80 -0.56 2.12
H -0.41 -1.45 -2.91
H -2.12 -1.06 -3.19
H -1.66 -2.70 -2.72
H 0.19 2.06 -0.60
H 0.86 3.34 0.42
H -0.73 2.66 0.77
H 2.44 0.89 2.68
H 2.49 2.61 2.00

22
product, +53 kJ/mol relative to the reactant
C 0.27 -2.21 -0.15
C 1.11 -1.35 0.42
C 0.82 -0.30 1.46
Br -1.07 -0.30 2.03
O -2.92 -0.97 -0.93
C -2.33 -0.33 -2.04
C 1.20 1.08 1.01
C 0.56 1.60 -0.25
C 2.10 1.77 1.70
H 0.63 -2.90 -0.89
H -0.79 -2.24 0.10
H 2.15 -1.35 0.13
H -2.51 -0.63 -0.13
H 1.35 -0.54 2.38
H -1.25 -0.52 -2.09
H -2.50 0.74 -2.03
H -2.79 -0.75 -2.93
H 0.78 0.94 -1.09
H 0.93 2.59 -0.48
H -0.52 1.64 -0.14
H 2.54 1.37 2.61
H 2.42 2.75 1.39

Bond lengths, start to saddle to product (Å; atoms in order): C1–O5 1.41, 1.73, 3.51; C2–H13 1.09, 1.54, 3.73; O5–H13 2.67, 1.17, 0.96


O=N[C@]1(Br)C[C@@H]2CCO[C@H]1O2 → [O-]/[N+](Br)=C1\C[C@@H]2CCO[C@H]1O2 ([1,2] shift of a group)

19
reactant, positions in Å
O 1.47 2.58 -0.46
N 0.32 2.46 -0.75
C -0.45 1.53 0.16
Br -1.77 2.70 0.94
C 0.33 0.71 1.19
C -0.18 -0.73 0.96
C 0.73 -1.56 0.06
C 0.26 -1.36 -1.38
O -0.14 -0.00 -1.59
C -1.13 0.43 -0.67
O -1.43 -0.55 0.26
H 0.11 1.05 2.20
H 1.40 0.82 1.01
H -0.41 -1.23 1.89
H 1.77 -1.26 0.18
H 0.66 -2.62 0.31
H -0.57 -2.02 -1.61
H 1.06 -1.53 -2.10
H -2.03 0.74 -1.20

19
transition state, 153 kJ/mol above the reactant
O 1.03 3.27 0.21
N 0.15 2.61 -0.33
C -0.21 1.41 0.14
Br -2.07 3.16 0.43
C 0.58 0.60 1.12
C -0.03 -0.80 0.94
C 0.74 -1.67 -0.06
C 0.11 -1.46 -1.44
O -0.22 -0.09 -1.63
C -1.07 0.42 -0.61
O -1.33 -0.53 0.37
H 0.39 1.01 2.12
H 1.65 0.65 0.94
H -0.20 -1.31 1.88
H 1.79 -1.40 -0.07
H 0.67 -2.73 0.21
H -0.78 -2.08 -1.54
H 0.80 -1.71 -2.24
H -2.00 0.80 -1.03

19
product, +41 kJ/mol relative to the reactant
O 0.91 3.27 0.63
N 0.08 2.54 0.10
C -0.16 1.28 0.32
Br -1.10 3.38 -1.30
C 0.61 0.48 1.31
C 0.08 -0.92 0.96
C 0.79 -1.52 -0.27
C -0.14 -1.39 -1.48
O -0.71 -0.08 -1.58
C -1.19 0.39 -0.33
O -1.29 -0.65 0.60
H 0.34 0.76 2.33
H 1.69 0.59 1.20
H 0.06 -1.60 1.80
H 1.72 -0.99 -0.47
H 1.03 -2.57 -0.12
H -0.94 -2.13 -1.41
H 0.40 -1.55 -2.41
H -2.16 0.85 -0.49

Bond lengths, start to saddle to product (Å; atoms in order): C3–Br4 1.93, 2.58, 2.81; N2–Br4 2.69, 2.41, 2.01